Calculated reactions and barriers (electronic energies, gas phase; from a machine-learned potential, ±3 kJ/mol)

CC(F)CC(/N=C\C#[CH:1])=[O:2]>>CC(F)CC1=NC=C=[CH:1][O:2]1
formed C1–O2
barrier 136 kJ/mol; ΔE = +89 kJ/mol